[R]CCl with cyanomethanide (hydrogen transfer between molecules): calculated barriers against R (electronic energies, gas phase; relative to the pair in contact; lowest routes found)

R = vinyl: C=CCCl.[CH2-]C#N → CC#N.[CH2-]/C=C\Cl

barrier, kcal/mol
CSCCl.[CH2-]C#N → CC#N.CS[CH-]Cl: 11.5 ± 0.5
CCCCl.[CH2-]C#N → CC#N.CC[CH-]Cl: 21.5 ± 0.5
C#CCCCl.[CH2-]C#N → C#CC[CH-]Cl.CC#N: 21.4 ± 0.6
ClCC1CC1.[CH2-]C#N → CC#N.Cl[CH-]C1CC1: 22.1 ± 0.6
C#CCCl.[CH2-]C#N → CC#N.[CH-]=C=CCl: 9.2 ± 0.5
CC#CCCl.[CH2-]C#N → CC#N.C[C-]=C=CCl: 10.5 ± 0.6
ClCc1cccs1.[CH2-]C#N → CC#N.Cl[CH-]c1cccs1: 12.0 ± 0.7
N#CCCl.[CH2-]C#N → CC#N.N#C[CH-]Cl: 5.1 ± 0.5
FC(F)(F)OCCl.[CH2-]C#N → CC#N.FC(F)(F)O[CH-]Cl: 11.0 ± 0.7
ClCc1ccccc1.[CH2-]C#N → CC#N.Cl[CH-]c1ccccc1: 13.3 ± 0.8
CCl.[CH2-]C#N → CC#N.[CH2-]Cl: 19.6 ± 0.3
C=CCCl.[CH2-]C#N → CC#N.[CH2-]/C=C\Cl: 11.6 ± 0.5